Easiest reactions found, calculated (gas phase, no zero-point energy; products apart; machine-learned potential, ±0.5 kcal/mol)

Reactions of C=CC(F)(S)CN
  C=CC(=S)CN.F   ΔE = 9.2 kcal/mol   barrier 43.7 kcal/mol  (loss of hydrogen fluoride)
  C[C@@H]1S[C@@]1(F)CN   ΔE = -4.4 kcal/mol   barrier 53.7 kcal/mol
  C/C=C(\F)S.C=N   ΔE = 26.1 kcal/mol   barrier 53.8 kcal/mol
  C=C/C(S)=C\N.F   ΔE = 6.3 kcal/mol   barrier 60.6 kcal/mol  (loss of hydrogen fluoride)
  C=C=C(S)CN.F   ΔE = 25.5 kcal/mol   barrier 62.7 kcal/mol  (loss of hydrogen fluoride)